Lowest calculated barriers found (electronic energies, gas phase; products in contact; from a machine-learned potential, ±0.6 kcal/mol)

From [O-]CCC(Cl)C(F)(F)F

| product | reaction energy (kcal/mol) | barrier (kcal/mol) |
|---|---|---|
| OCC[C-](Cl)C(F)(F)F | 1.9 | 8.2 |
| C=CC(F)(F)F.C=O.[Cl-] | -19.6 | 16.8 |
| FC(F)(F)C1CCO1.[Cl-] | -23.4 | 17.5 |
| OC/C=C/C(F)(F)F.[Cl-] | -39.3 | 31.3 |
| O[CH-]CC(Cl)C(F)(F)F | 36.8 | 65.2 |